Computed reactions, easiest found (electronic energies, gas phase; reactants and products apart; closed-shell steps only)

Reactions of CO[C@H](C(C)=O)[C@H](C)SC

| product | barrier (kcal/mol) | reaction energy (kcal/mol) | kind |
|---|---|---|---|
| CO/C(=C(\C)O)C(C)SC | 72.1 ± 0.7 | 9.1 ± 0.7 | [1,3] hydrogen shift |
| CO.CS/C(C)=C\C(C)=O | 73.1 ± 0.7 | 14.4 ± 0.7 | loss of methanol |
| CO[C@H]1[C@H](C)SC[C@@]1(C)O | 81.3 ± 0.7 | -8.6 ± 0.7 |  |
| C.COC(=C=O)C(C)SC | 94.5 ± 0.7 | 35.0 ± 0.7 | loss of methane |

* * *

Reactions of CC(S)C(N)=C=O

| product | barrier (kcal/mol) | reaction energy (kcal/mol) | kind |
|---|---|---|---|
| C[C@H]1S[C@]1(N)C=O | 29.6 ± 0.5 | -14.4 ± 0.5 |  |
| N[C@]1(C=O)C[C@H]1S | 50.5 ± 0.6 | -0.2 ± 0.5 |  |
| C/C(S)=C(/N)C=O | 53.5 ± 0.5 | -16.4 ± 0.5 | [1,3] hydrogen shift |
| CC=S.NC#CO | 55.6 ± 0.5 | 52.1 ± 0.5 |  |
| C=CS.NC#CO | 66.7 ± 0.5 | 54.8 ± 0.5 |  |

* * *

Reactions of OC1CCCN(C#CCl)O1

| product | barrier (kcal/mol) | reaction energy (kcal/mol) | kind |
|---|---|---|---|
| O=C(O)CCCN=C=CCl | 35.8 ± 0.7 | -68.5 ± 0.7 |  |
| O=CCCC[N+]([O-])=C=CCl | 39.8 ± 0.7 | 3.5 ± 0.7 |  |
| O=CCCCN(O)C#CCl | 48.9 ± 0.7 | 10.0 ± 0.7 |  |

* * *

Reactions of CC/N=C(/NC)SCC

| product | barrier (kcal/mol) | reaction energy (kcal/mol) | kind |
|---|---|---|---|
| CCN/C(=N/C)SCC | 46.0 ± 0.6 | 0.4 ± 0.6 | [1,3] hydrogen shift |
| C=C.CCNC(=S)NC | 48.1 ± 0.6 | 11.3 ± 0.6 | loss of ethylene |
| CCN=C=NC.CCS | 51.5 ± 0.7 | 24.1 ± 0.6 |  |
| C=C.CCSC(=N)NC | 72.8 ± 0.6 | 19.2 ± 0.6 | loss of ethylene |

* * *

Reactions of C=C(COC)CC(C)CC

| product | barrier (kcal/mol) | reaction energy (kcal/mol) | kind |
|---|---|---|---|
| C=C(C)CC(C)CC.C=O | 50.1 ± 0.4 | 7.9 ± 0.4 | loss of formaldehyde |
| C=C(C)COC.C=CCC | 61.3 ± 0.4 | 23.9 ± 0.4 |  |
| C#CCC(C)CC.[CH2-][OH+]C | 117.4 ± 0.4 | 121.4 ± 0.4 |  |
| C.C=C(/C=C/CC)COC | 128.0 ± 0.4 | 16.9 ± 0.4 | loss of methane |

* * *

Reactions of CCC(=O)OBr.O=CC(=O)N=O

| product | barrier (kcal/mol) | reaction energy (kcal/mol) | kind |
|---|---|---|---|
| CC[C@]1(OBr)ON2O[C@@]2(C=O)O1 | 23.4 ± 2.2 | 14.9 ± 2.2 |  |
| CC[C@]1(OBr)O[C@H]([O-])C(=O)[N+]1=O | 28.3 ± 2.2 | 20.2 ± 2.2 | [3+2] cycloaddition |
| CC[C@]1(OBr)O[C@H]2O[C@@]2(N=O)O1 | 36.7 ± 2.2 | 10.2 ± 2.2 |  |

* * *

Reactions of CN(C[SiH3])C(C)(C)CN

| product | barrier (kcal/mol) | reaction energy (kcal/mol) | kind |
|---|---|---|---|
| C[NH+](C[SiH2-])C(C)(C)CN | 49.5 ± 0.6 | 35.3 ± 0.7 | [1,3] hydrogen shift |
| C[SiH2]N(C)C(C)(C)CN | 76.2 ± 0.7 | -30.7 ± 0.6 |  |
| C=N.CC(C)N(C)C[SiH3] | 102.4 ± 0.6 | 22.0 ± 0.6 |  |

* * *

Reactions of C[C@H]1OCN1[C@@H](Cl)CN

| product | barrier (kcal/mol) | reaction energy (kcal/mol) | kind |
|---|---|---|---|
| C=NC(Cl)CN.CC=O | 43.5 ± 0.6 | 4.0 ± 0.6 | retro-[2+2] cycloaddition |
| C/C=N/C(Cl)CN.C=O | 50.3 ± 0.6 | 5.4 ± 0.6 | retro-[2+2] cycloaddition |
| CC1OCN1[C-](Cl)C[NH3+] | 70.6 ± 0.6 | 62.1 ± 0.6 | [1,3] hydrogen shift |